Computed reactant, transition state and product (electronic energies, gas phase; ±3 kJ/mol)

NC/C=C1\OCCSC1C=O → C=CSC(C=O)C(=O)CCN

Reactant (Å):
N -1.7 2.9 -1.4
C -0.4 2.4 -0.9
C -0.1 0.9 -1.2
C -0.0 -0.0 -0.3
O -0.1 0.3 1.0
C 0.5 -0.6 2.0
C 1.9 -1.0 1.5
S 1.7 -2.2 0.1
C 0.2 -1.5 -0.6
C -1.1 -2.3 -0.2
O -1.2 -3.0 0.7
H -2.4 2.3 -1.0
H -1.7 2.8 -2.4
H 0.4 3.0 -1.4
H -0.3 2.5 0.2
H -0.1 0.6 -2.3
H 0.6 -0.0 2.9
H -0.1 -1.5 2.2
H 2.5 -0.2 1.2
H 2.4 -1.6 2.3
H 0.3 -1.6 -1.7
H -1.9 -2.0 -0.9

Transition state (Å), 218 kJ/mol above it:
N -0.9 2.9 -0.8
C 0.3 2.2 -0.4
C 0.4 0.8 -0.9
C -0.5 -0.2 -0.4
O -1.1 -0.0 0.7
C 0.4 -0.6 2.0
C 1.5 -0.8 1.1
S 1.3 -2.2 -0.0
C -0.3 -1.6 -0.9
C -1.5 -2.4 -0.5
O -1.5 -3.2 0.4
H -1.7 2.4 -0.4
H -1.0 2.9 -1.8
H 1.2 2.8 -0.7
H 0.3 2.2 0.7
H 0.9 0.6 -1.8
H 0.5 0.2 2.7
H -0.2 -1.4 2.2
H 1.3 0.1 0.2
H 2.5 -0.5 1.3
H -0.1 -1.7 -1.9
H -2.4 -2.2 -1.1

Product (Å), at -9 kJ/mol:
N -1.2 2.6 -1.8
C -0.1 2.4 -0.9
C 0.5 1.0 -0.9
C -0.5 0.0 -0.3
O -1.5 0.4 0.3
C 0.8 -0.9 2.4
C 1.7 -1.4 1.6
S 1.5 -1.9 -0.1
C -0.2 -1.5 -0.4
C -1.3 -2.3 0.2
O -1.1 -3.3 0.9
H -2.0 2.1 -1.4
H -1.0 2.4 -2.7
H 0.7 3.1 -1.3
H -0.3 2.7 0.1
H 0.8 0.7 -1.9
H 1.2 -0.7 3.4
H -0.2 -0.8 2.2
H 1.4 1.0 -0.3
H 2.8 -1.6 1.9
H -0.3 -1.7 -1.5
H -2.3 -2.0 -0.0

Changing bonds at start, saddle and product (Å; atoms numbered as listed): O5–C6 1.43, 2.08, 3.44; C7–H19 1.09, 1.30, 3.02; C3–H19 3.72, 1.52, 1.09


C/N=C1\C(F)=CC1(C)N=O → C/N=C1\C(F)=CC(C)=[N+]1[O-] ([1,2] shift of a group)

Reactant (Å):
C 1.2 -2.3 0.8
N 0.1 -1.4 0.6
C 0.3 -0.4 -0.1
C 1.3 0.4 -0.8
F 2.6 0.1 -1.0
C 0.5 1.4 -1.0
C -0.7 0.8 -0.4
C -1.4 1.5 0.8
N -1.6 0.3 -1.5
O -2.8 0.5 -1.2
H 1.0 -3.3 0.4
H 1.4 -2.5 1.9
H 2.1 -2.0 0.3
H 0.6 2.4 -1.6
H -1.9 2.4 0.4
H -2.1 0.8 1.2
H -0.6 1.7 1.5

Transition state (Å), 107 kJ/mol above it:
C 1.1 -2.6 0.7
N 0.2 -1.7 0.1
C 0.4 -0.6 -0.4
C 1.3 0.4 -0.9
F 2.5 0.2 -1.5
C 0.6 1.6 -0.7
C -0.7 1.2 -0.3
C -1.5 1.8 0.8
N -1.3 0.3 -1.3
O -2.5 -0.0 -1.0
H 0.6 -3.6 0.9
H 1.5 -2.2 1.6
H 2.0 -2.8 0.0
H 1.0 2.6 -0.8
H -2.1 2.6 0.4
H -2.2 1.0 1.1
H -0.9 2.2 1.6

Product (Å), at -98 kJ/mol:
C 1.3 -2.8 -0.5
N 0.1 -2.0 -0.3
C 0.1 -0.8 -0.1
C 1.2 0.2 -0.1
F 2.5 -0.1 -0.3
C 0.7 1.4 0.2
C -0.7 1.3 0.3
C -1.8 2.3 0.6
N -1.1 0.0 0.2
O -2.2 -0.5 0.2
H 1.0 -3.8 -0.5
H 2.0 -2.6 0.2
H 1.7 -2.5 -1.5
H 1.2 2.4 0.2
H -2.1 2.8 -0.4
H -2.6 1.9 1.0
H -1.4 3.1 1.2

Changing bonds at start, saddle and product (Å; atoms numbered as listed): C3–C7 1.55, 2.11, 2.29; C3–N9 2.45, 2.20, 1.48


CCC(C#N)(C#CO)C#CBr → CCC1(C#CBr)C(=N)C1=C=O

Reactant (Å):
C 0.2 -1.9 -0.4
C -0.8 -1.1 0.4
C -0.5 0.4 0.3
C -1.4 1.2 1.1
N -2.2 1.7 1.8
C 0.9 0.8 0.7
C 2.0 1.0 1.1
O 3.2 1.3 1.4
C -0.7 0.9 -1.1
C -0.8 1.2 -2.3
Br -1.1 1.6 -4.0
H -0.1 -3.0 -0.3
H 1.2 -1.8 -0.1
H 0.1 -1.7 -1.5
H -1.8 -1.2 0.1
H -0.7 -1.3 1.5
H 3.3 2.0 2.0

Transition state (Å), 146 kJ/mol above it:
C 0.0 -2.1 -0.6
C -0.6 -1.1 0.3
C -0.0 0.3 0.1
C -0.4 1.2 1.1
N -0.4 2.0 2.0
C 1.4 0.5 0.4
C 1.9 1.2 1.2
O 2.1 2.0 2.1
C -0.5 0.8 -1.3
C -0.8 1.1 -2.3
Br -1.3 1.7 -4.0
H -0.3 -3.1 -0.4
H 1.1 -2.2 -0.5
H -0.2 -1.9 -1.6
H -1.7 -1.1 0.2
H -0.3 -1.4 1.4
H 0.8 2.2 2.3

Product (Å), at +6 kJ/mol:
C 0.3 -2.1 -0.4
C -0.6 -1.2 0.4
C -0.3 0.3 0.1
C -0.4 1.3 1.3
N -1.1 1.9 2.0
C 1.0 0.8 0.9
C 2.2 1.1 0.8
O 3.4 1.2 0.7
C -0.5 0.8 -1.2
C -0.7 1.2 -2.3
Br -1.0 1.8 -4.0
H -0.0 -3.1 -0.2
H 1.3 -2.0 -0.1
H 0.2 -1.9 -1.5
H -1.7 -1.3 0.1
H -0.6 -1.4 1.4
H -0.6 2.5 2.7

Changing bonds at start, saddle and product (Å; atoms numbered as listed): O8–H17 0.96, 1.36, 4.64; C4–C6 2.39, 2.13, 1.42; N5–H17 5.44, 1.21, 1.02